Lowest calculated barriers found (gas phase, no zero-point energy; relative to the pair in contact; products in contact; closed-shell steps only; from a machine-learned potential)

Start: C=[N+]([O-])[O-].Cc1ccc(CN)cc1

| product | reaction energy (kcal/mol) | barrier (kcal/mol) | kind |
|---|---|---|---|
| CNCc1ccc(C)cc1.O=N[O-] | -16.2 ± 0.9 | 82.6 ± 2.2 |  |

Start: NC1=CC(=O)C=CC1=O.[BH4-]

| product | reaction energy (kcal/mol) | barrier (kcal/mol) | kind |
|---|---|---|---|
| B.NC1=CC(=O)CC=C1[O-] | 9.6 ± 0.7 | 17.6 ± 0.7 | hydrogen transfer between molecules |
| [BH3-][OH+]c1ccc([O-])c(N)c1 | -11.5 ± 0.7 | 31.4 ± 0.7 | addition |
| BOc1ccc([O-])c(N)c1.[H][H] | -22.5 ± 0.7 | 49.0 ± 2.1 |  |
| [BH3-]C(=O)/C=C\C(=O)/C=C/N | 4.1 ± 0.7 | 59.6 ± 0.7 |  |